Calculated relative energies of isomers, kJ/mol (gas phase, no zero-point energy; best shapes found; ±3 kJ/mol)

isomer,energy
CC1C=C([S+](C)O)CC1,0
C[C+]1CCC(S(C)=O)C1,101
CC1(C)CCC([S+]=O)C1,121
CC1[CH+]C(S(C)=O)CC1,125
CC1C[CH+]C(S(C)=O)C1,128
CS(=O)C1CC[CH+]CC1,169

---

isomer,energy
C=C1CC1/N=C/N,0
C=C=C/C=N\CN,10
C#CC/C=N\CN,35
C=NC1C/C1=C\N,36

---

isomer,energy
C[C+]1CCC(OC(F)(F)F)C1,0
[CH2+]/C(OC(F)(F)F)=C(/C)CC,68
C[CH+][C@H]1CC[C@@H]1OC(F)(F)F,101

---

isomer,energy
C=NCc1ccc(C#N)cc1,0
[CH2-]/[NH+]=C\c1ccc(C#N)cc1,94
C=N/C=C1\C=CC(C#N)=CC1,106